Loss of isocyanic acid, calculated barrier and reaction energy (gas phase, no zero-point energy; products apart; closed-shell steps only; ±3 kJ/mol)

(barrier, reaction energy; kJ/mol)
CC(C)COC(=O)CC(N)=O → C=C(O)OCC(C)C.N=C=O: 222, 175
C=CCCOC(=O)CC(N)=O → C=CCCOC(=C)O.N=C=O: 270, 190
CSc1ccc(C(N)=O)o1 → CSc1ccco1.N=C=O: 300, 81
NC(=O)c1ccc(C2CCC2)o1 → N=C=O.c1coc(C2CCC2)c1: 307, 81
Cc1ccc(-c2ccc(C(N)=O)o2)cc1 → Cc1ccc(-c2ccco2)cc1.N=C=O: 307, 85
NC(=O)c1ccc(-c2cccs2)o1 → N=C=O.c1coc(-c2cccs2)c1: 308, 84
C/C=C(\CCN)C(N)=O → C/C=C\CCN.N=C=O: 316, 84
C[Si](C)(C)c1ccc(C(N)=O)o1 → C[Si](C)(C)c1ccco1.N=C=O: 316, 84
NC(=O)c1ccco1 → N=C=O.c1ccoc1: 318, 83
NC(=O)c1ccc(C(=O)OO)o1 → N=C=O.O=C(OO)c1ccco1: 335, 80
CC(C)COC(=O)CC(N)=O → CC(=O)OCC(C)C.N=C=O: 359, 67
CP(C)(=O)CC(=O)OCC(N)=O → COC(=O)CP(C)(C)=O.N=C=O: 406, 91